Lowest calculated barriers found (electronic energies, gas phase; products apart; closed-shell steps only; machine-learned potential)

Reactions of C#CC(O)C=C
1. C=CC1(O)C=C1; activation energy 264 ± 1 kJ/mol, energy change 49 ± 1 kJ/mol
2. C#C.C=C=CO; activation energy 281 ± 1 kJ/mol, energy change 153 ± 1 kJ/mol
3. C#C[C@@H]1O[C@H]1C; activation energy 295 ± 1 kJ/mol, energy change 28 ± 1 kJ/mol
4. C=CC=C=CO; activation energy 304 ± 1 kJ/mol, energy change -28 ± 1 kJ/mol
5. C#C.C=CC=O; activation energy 308 ± 1 kJ/mol, energy change 49 ± 1 kJ/mol
6. OC1=CCC=C1; activation energy 316 ± 1 kJ/mol, energy change -171 ± 1 kJ/mol
7. C=CC1OC1=C; activation energy 325 ± 1 kJ/mol, energy change 1 ± 1 kJ/mol
8. C#CC=C=C.O; activation energy 335 ± 1 kJ/mol, energy change 84 ± 1 kJ/mol
Reactions of C=CC(O)c1ccccc1
1. C=C.O=Cc1ccccc1; activation energy 362 ± 2 kJ/mol, energy change 49 ± 2 kJ/mol
2. C=C/C(O)=C1/C=CC=CC1; activation energy 368 ± 2 kJ/mol, energy change 94 ± 2 kJ/mol
Reactions of COC(=O)C(O)/C=C/S(C)(=O)=O
1. C=S(=O)(O)/C=C/C(O)C(=O)OC; activation energy 275 ± 4 kJ/mol, energy change 196 ± 4 kJ/mol
2. CO/C(O)=C(O)/C=C/S(C)(=O)=O; activation energy 320 ± 4 kJ/mol, energy change 93 ± 4 kJ/mol
3. COC1(O)OS(C)(=O)=C=CC1O; activation energy 453 ± 4 kJ/mol, energy change 272 ± 4 kJ/mol
Reactions of C=CC(O)C1CCC1
1. C=C=CC1CCC1.O; activation energy 335 ± 1 kJ/mol, energy change 98 ± 1 kJ/mol
2. C=CC(O)/C=C/CC; activation energy 337 ± 9 kJ/mol, energy change -16 ± 1 kJ/mol
3. C=C.O=CC1CCC1; activation energy 366 ± 1 kJ/mol, energy change 67 ± 1 kJ/mol
4. C1CCC1.C=CC=O; activation energy 370 ± 1 kJ/mol, energy change 58 ± 1 kJ/mol
5. C[C@@H]1[C@H]2C[C@H](C2)[C@@H]1O; activation energy 401 ± 2 kJ/mol, energy change -47 ± 1 kJ/mol
Reactions of NC(=O)/C=C\C(O)c1ccc(C(F)(F)F)cc1
1. N/C(O)=C/C=C(/O)c1ccc(C(F)(F)F)cc1; activation energy 161 ± 5 kJ/mol, energy change 67 ± 5 kJ/mol
Reactions of O=C(O)C/C=C\C(O)C(F)F
1. C=CCC(O)C(F)F.O=C=O; activation energy 200 ± 3 kJ/mol, energy change -21 ± 3 kJ/mol
2. O/C(=C/C1CC1(O)O)C(F)F; activation energy 257 ± 3 kJ/mol, energy change 148 ± 3 kJ/mol
3. F.O=C(O)C/C=C\C(O)=C\F; activation energy 291 ± 3 kJ/mol, energy change 67 ± 3 kJ/mol
4. C=C/C=C(/O)C(F)F.O=CO; activation energy 301 ± 3 kJ/mol, energy change 105 ± 3 kJ/mol
5. FCF.O=C(O)/C=C\C=C\O; activation energy 327 ± 3 kJ/mol, energy change 74 ± 3 kJ/mol
6. O.O=C=C/C=C\C(O)C(F)F; activation energy 332 ± 3 kJ/mol, energy change 143 ± 3 kJ/mol
7. O=C1CC[C@@H]([C@H](O)C(F)F)O1; activation energy 342 ± 3 kJ/mol, energy change -39 ± 3 kJ/mol